Computed activation energies (gas phase, electronic energies; from a machine-learned potential)

CNCC/[C:3](=C/[CH3:4])C[CH:2]=[CH2:1] → CNCC[C@@:3]1(C=[CH2:4])C[C@@H:2]1[CH3:1] (rearrangement): broken C4-H5; formed C1-H5, C2-C3; barrier 43.9 ± 0.7 kcal/mol

C=CC/C(=C\C)[CH2:1][CH2:2][NH:3]C → C=CC/C(=C\C)[CH:1]=[CH2:2].C[NH2:3] (loss of methylamine): broken C1-H4, C2-N3; formed N3-H4; barrier 65.2 ± 0.7 kcal/mol

CNC[CH2:4]/C(C[CH:2]=[CH2:1])=[CH:3]/C → CNC/[CH:4]=C1/C[CH2:2][CH2:1][CH:3]1C (rearrangement): broken C4-H5; formed C1-C3, C2-H5; barrier 66.4 ± 2.1 kcal/mol

CNCC/[C:3](C[CH:2]=[CH2:1])=[CH:4]/C → CNCC[C@:3]12C[C@H:2]1[CH2:1][C@H:4]2C (rearrangement): formed C1-C4, C2-C3; barrier 75.1 ± 2.1 kcal/mol

C/C=C(/CCNC)[CH2:2]C=[CH2:1] → C/C=C(CCNC)\[CH:2]=C\[CH3:1] ([1,3] hydrogen shift): broken C2-H3; formed C1-H3; barrier 81.0 ± 0.7 kcal/mol